FCBr with 5 partners: lowest computed barriers found (electronic energies, gas phase; relative to the pair in contact; products in contact)

| partner | products | barrier (kcal/mol) | reaction energy (kcal/mol) |
|---|---|---|---|
| acetaldehyde enolate | C=COCF.[Br-] | 8.0 ± 0.5 | -35.1 ± 0.5 |
| acetate | CC(=O)OCF.[Br-] | 10.5 ± 0.6 | -24.7 ± 0.6 |
| borohydride | CF.[BH3-]Br | 15.8 ± 0.4 | -43.9 ± 0.3 |
| tert-butyl cation | CC(C)C[Br+]CF | 18.4 ± 0.5 | 8.5 ± 0.5 |
| acetylium | CC(=O)F.[CH2+]Br | 25.1 ± 0.4 | 24.7 ± 0.4 |